Computed reactions and their energies (gas phase, electronic energies; reactants and products apart; closed-shell steps only)

From OC[C@]1(O)OPCP[C@H]1O
  O=C(CO)C(O)PCPO   reaction energy 20 ± 3 kJ/mol
  OCC1(O)OP2C[PH2]2C1O   reaction energy 189 ± 3 kJ/mol
  O.OCC1(O)C=PCPO1   reaction energy 43 ± 3 kJ/mol  (loss of water)
  O/C=C(/O)C(O)PCPO   reaction energy 74 ± 3 kJ/mol
  OC/C(O)=C(\O)PCPO   reaction energy 70 ± 3 kJ/mol
  O.O/C=C1/OPCPC1O   reaction energy 85 ± 3 kJ/mol  (loss of water)

From NCCNCN
  C=NCCN.N   reaction energy 46 ± 2 kJ/mol  (loss of ammonia)
  C=N.NCCN   reaction energy 75 ± 2 kJ/mol
  C=CNCN.N   reaction energy 38 ± 2 kJ/mol  (loss of ammonia)
  C=CN.NCN   reaction energy 53 ± 2 kJ/mol
  C=NCN.CN   reaction energy 86 ± 2 kJ/mol  (loss of methylamine)

From FCN1CCN[SiH2]1
  C=NCCN[SiH2]F   reaction energy -79 ± 2 kJ/mol
  F/C=N\CCN[SiH3]   reaction energy 119 ± 2 kJ/mol
  C=N[SiH2]NCCF   reaction energy 66 ± 2 kJ/mol
  C=CN(CF)[SiH2]N   reaction energy 2 ± 2 kJ/mol

From NCCO[C@]1(Cl)BCC[C@@H]1S
  BCC/C(S)=C(/Cl)OCCN   reaction energy 103 ± 3 kJ/mol

From C[C@H](C#N)[C@@H]1[C@H](C)C[C@H]1O
  C[C@H](C#N)C[C@H](C)/C=C/O   reaction energy -9 ± 3 kJ/mol
  CC(C)[C@H](C=O)[C@H](C)C#N   reaction energy -33 ± 3 kJ/mol
  C/C(C#N)=C\C(C)CCO   reaction energy 3 ± 3 kJ/mol

From CC(=O)N1CCCC1(O)S
  CC(=O)N1CCCC1=S.O   reaction energy 23 ± 3 kJ/mol  (loss of water)
  CC(=O)N1CCCC1=O.S   reaction energy -4 ± 3 kJ/mol  (loss of hydrogen sulfide)
  CC(=O)NCCCC(O)=S   reaction energy 2 ± 3 kJ/mol
  CCCN(C(C)=O)C(O)=S   reaction energy 36 ± 3 kJ/mol

From C1=NCCOC1.CC(N)CC#N
  CC(N)C/C1=N/C/C=N\CCO1   reaction energy -10 ± 4 kJ/mol

From C=C/N=C(/Cl)OC(C)C#N
  C/C=N\C(Cl)=[O+]/[C-](C)C#N   reaction energy 163 ± 3 kJ/mol  ([1,6] hydrogen shift)

From N#CC=C1CNCNC1
  C=NC/C(=C/C#N)CN   reaction energy 47 ± 3 kJ/mol
  N=C=CC1=CNCNC1   reaction energy 92 ± 3 kJ/mol  ([1,5] hydrogen shift)
  C=NC/C(=C\C#N)CN   reaction energy 46 ± 3 kJ/mol

From C/C(C#N)=C/C(C)Cl
  C=C/C=C(/C)C#N.Cl   reaction energy 66 ± 2 kJ/mol  (loss of hydrogen chloride)
  C=C(C#N)/C=C/C.Cl   reaction energy 72 ± 2 kJ/mol  (loss of hydrogen chloride)
  C/C=C\C(C)=C=NCl   reaction energy 219 ± 2 kJ/mol  ([1,5] shift of a group)
  CC(=C=N)[C@H]1C[C@H]1Cl   reaction energy 160 ± 2 kJ/mol
  CC1=CC(Cl)CC1=N   reaction energy -14 ± 2 kJ/mol

From C/C=C(/F)S/C(C)=N/C
  C[C-]1[S+]=C(F)C(C)N1C   reaction energy 119 ± 3 kJ/mol  (ring closure (ring of 5))

From C/N=C(/C)SCC(N)O
  C/N=C(/C)SCC=O.N   reaction energy 49 ± 3 kJ/mol  (loss of ammonia)
  C/N=C(/C)OC(N)CS   reaction energy 14 ± 3 kJ/mol
  CN[C@]1(C)O[C@H](N)CS1   reaction energy -25 ± 3 kJ/mol
  C/N=C(/C)S/C=C/N.O   reaction energy 68 ± 3 kJ/mol  (loss of water)
  C/N=C(/C)SCC=N.O   reaction energy 57 ± 3 kJ/mol  (loss of water)
  C=C(N)O.CNC(C)=S   reaction energy 25 ± 3 kJ/mol
  C=NC(C)=S.CC(N)O   reaction energy 81 ± 3 kJ/mol
  CN[C@]1(C)N[C@H](O)CS1   reaction energy -23 ± 3 kJ/mol
  C/N=C(/C)SC.NC=O   reaction energy 2 ± 3 kJ/mol
  C/N=C(/C)S.C=C(N)O   reaction energy 69 ± 3 kJ/mol
  C/N=C(/C)SC.N=CO   reaction energy 47 ± 3 kJ/mol